[R]C1=CC(=O)C=CC1=O with hydrogen sulfide (addition): computed barriers against R (gas phase, no zero-point energy; relative to separate molecules; lowest routes found; ±4 kJ/mol)

R = vinyl: C=CC1=CC(=O)C=CC1=O.S → C=CC1=CC(=O)CC(S)C1=O

| R | barrier (kJ/mol) | reaction energy (kJ/mol) |
|---|---|---|
| methylsulfinyl | 207 | -66 |
| dimethylphosphino | 207 | -70 |
| acetoxy | 208 | -66 |
| fluoromethyl | 209 | -64 |
| cyclopropyl | 209 | -64 |
| vinyl | 215 | -64 |
| isopropenyl | 217 | -67 |
| bromo | 218 | -64 |
| H | 218 | -63 |
| difluoromethyl | 222 | -63 |
| 2-hydroxyethyl | 222 | -59 |
| cyanomethyl | 222 | -62 |
| methylthio | 225 | -54 |